[R]c1ccccc1 with hydrogen chloride (addition): computed barriers against R (electronic energies, gas phase; relative to separate molecules; lowest routes found; ±0.7 kcal/mol)

R = 2-oxopropyl: CC(=O)Cc1ccccc1.Cl → CC(=O)CC1=CC=CCC1Cl

R,barrier / kcal/mol,reaction energy / kcal/mol
carbamoyl,43.4,+13.5
2-oxopropyl,45.6,+13.4
trimethylsilyl,45.6,+14.2
fluoromethyl,48.0,+13.2
cyclopropyl,48.2,+14.6